Loss of acetylene, calculated (gas phase, no zero-point energy; products apart; closed-shell steps only; ±0.5 kcal/mol)

barrier, reaction energy in kcal/mol
C=COC(=C=O)OC | C#C.COC(=O)C=O | 47 | -8
C=COC=C=CO | C#C.O=C/C=C\O | 57 | 4
C=CP1C(=C)OPC1=C | C#C.C=C1P=C(C)OP1 | 58 | 32
C=CC(C)(OC)C(=C)CC | C#C.CC/C(C)=C(/C)OC | 70 | 37
C=C[C@](Cl)(C=O)[C@](C)(O)NC | C#C.CNC(C)(O)/C(Cl)=C/O | 77 | 44